Computed reactions and their energies (gas phase, no zero-point energy; products apart; ±0.5 kcal/mol)

C=C/C=C\OCC=C

| product | reaction energy (kcal/mol) |
|---|---|
| C=CCC(C=C)C=O | -14 |
| C1=C[C@@H]2C[C@H](C1)CO2 | -33 |
| C=CC.C=CC=C=O | 5 |
| C=CCOC1C=CC1 | 13 |


C=C(CO/C=C\c1ccc(N)cc1)C(=O)O

| product | reaction energy (kcal/mol) |
|---|---|
| C=C(CC(C=O)c1ccc(N)cc1)C(=O)O | -15 |